Easiest calculated reactions found for O=C/C=C\c1cccs1, by partner (gas phase, no zero-point energy; relative to separate molecules; from a machine-learned potential, ±0.8 kcal/mol)

- cyclopentadiene → O=C[C@H]1[C@@H](c2cccs2)[C@@H]2C=C[C@H]1C2 (barrier 15.8 kcal/mol, reaction energy -23.7 kcal/mol)
- hydrazine → NNC(O)/C=C\c1cccs1 (barrier 27.8 kcal/mol, reaction energy -13.5 kcal/mol)
- hydrogen chloride → O=CC/C=C1/SC=CC1Cl (barrier 29.9 kcal/mol, reaction energy 4.2 kcal/mol)
- methyl vinyl ether → CO[C@H]1COC=C[C@H]1c1cccs1 (barrier 36.5 kcal/mol, reaction energy -22.1 kcal/mol)
- aniline → NC1=CC=C[C@H]2[C@@H]1[C@@H](C=O)C=C1SC=C[C@@H]12 (barrier 43.2 kcal/mol, reaction energy 11.0 kcal/mol)
- water → O=CCC(O)c1cccs1 (barrier 54.7 kcal/mol, reaction energy -10.8 kcal/mol)